Calculated reaction path (electronic energies, gas phase; machine-learned potential, ±0.02 eV)

COC(CCl)=C1CC1 → C=[O+][C-](CCl)C1CC1 ([1,4] hydrogen shift)

17
reactant, positions in Å
C 0.21 1.01 -2.03
O 0.48 1.53 -0.74
C 0.26 0.68 0.29
C 0.46 1.36 1.60
Cl -0.89 2.47 1.98
C -0.09 -0.59 0.21
C -0.44 -1.78 0.99
C -0.45 -1.79 -0.55
H 0.40 1.81 -2.73
H -0.82 0.69 -2.11
H 0.87 0.16 -2.25
H 1.36 1.96 1.59
H 0.50 0.63 2.40
H 0.35 -2.34 1.47
H -1.39 -1.82 1.49
H -1.41 -1.83 -1.04
H 0.34 -2.35 -1.04

17
transition state, 2.31 eV above the reactant
C 0.88 0.71 -1.98
O 0.64 1.50 -0.86
C 0.20 0.80 0.18
C 0.13 1.52 1.46
Cl -1.59 1.83 1.93
C 0.17 -0.58 -0.06
C -0.30 -1.66 0.86
C -0.93 -1.51 -0.50
H 1.51 1.26 -2.67
H -0.01 0.28 -2.41
H 1.04 -0.52 -1.02
H 0.61 2.48 1.40
H 0.55 0.92 2.26
H 0.37 -2.50 1.00
H -0.88 -1.38 1.73
H -1.94 -1.10 -0.54
H -0.69 -2.24 -1.26

17
product, +1.45 eV relative to the reactant
C 0.63 1.08 -2.16
O 0.60 1.47 -0.90
C 0.53 0.67 0.16
C 0.23 1.38 1.39
Cl -1.59 1.61 1.67
C 0.40 -0.76 -0.07
C -0.35 -1.63 0.89
C -0.96 -1.34 -0.44
H 0.78 1.87 -2.87
H 0.60 0.03 -2.40
H 1.24 -1.22 -0.59
H 0.63 2.39 1.39
H 0.56 0.83 2.27
H 0.05 -2.62 1.07
H -0.80 -1.15 1.75
H -1.79 -0.65 -0.46
H -0.98 -2.13 -1.18

Bond lengths, start to saddle to product (Å; atoms in order): C1-H11 1.09, 1.57, 2.85; C6-H11 2.75, 1.30, 1.09


CC1CC(=S)C(C)(C)C1 → CC1C=C(S)C(C)(C)C1 ([1,3] hydrogen shift)

23
reactant, positions in Å
C 1.48 -0.03 -2.35
C 0.34 -0.13 -1.35
C -0.40 1.19 -1.13
C -1.05 1.06 0.22
S -2.25 1.99 0.79
C -0.41 -0.10 0.97
C 0.02 0.28 2.38
C -1.43 -1.25 1.04
C 0.78 -0.49 0.07
H 1.99 -0.99 -2.45
H 1.12 0.25 -3.34
H 2.20 0.71 -2.03
H -0.38 -0.88 -1.70
H -1.12 1.47 -1.90
H 0.33 2.01 -1.06
H 0.49 -0.58 2.87
H -0.85 0.59 2.97
H 0.73 1.10 2.36
H -0.98 -2.11 1.54
H -1.75 -1.56 0.05
H -2.31 -0.93 1.60
H 1.06 -1.53 0.18
H 1.65 0.12 0.33

23
transition state, 2.65 eV above the reactant
C 1.64 0.20 -2.22
C 0.43 -0.20 -1.39
C -0.59 0.90 -1.19
C -0.97 0.97 0.15
S -1.66 2.45 0.68
C -0.42 -0.19 0.95
C -0.03 0.16 2.38
C -1.48 -1.29 0.93
C 0.79 -0.57 0.07
H 2.36 -0.62 -2.28
H 1.35 0.46 -3.24
H 2.14 1.06 -1.77
H -0.06 -1.06 -1.87
H -1.27 1.20 -1.98
H -0.67 2.30 -0.74
H 0.41 -0.70 2.87
H -0.91 0.47 2.94
H 0.69 0.98 2.40
H -1.10 -2.17 1.45
H -1.73 -1.58 -0.09
H -2.39 -0.96 1.43
H 1.06 -1.62 0.19
H 1.65 0.03 0.37

23
product, +0.15 eV relative to the reactant
C 1.72 -0.09 -2.25
C 0.47 -0.32 -1.41
C -0.38 0.90 -1.23
C -0.83 1.01 0.02
S -1.88 2.23 0.71
C -0.37 -0.14 0.90
C 0.10 0.30 2.28
C -1.51 -1.16 1.04
C 0.78 -0.71 0.05
H 2.33 -1.00 -2.29
H 1.47 0.19 -3.27
H 2.33 0.70 -1.81
H -0.12 -1.11 -1.89
H -0.62 1.58 -2.04
H -2.16 2.86 -0.43
H 0.53 -0.55 2.82
H -0.72 0.69 2.88
H 0.86 1.08 2.20
H -1.19 -2.00 1.65
H -1.81 -1.54 0.06
H -2.38 -0.70 1.51
H 0.90 -1.79 0.19
H 1.71 -0.23 0.34

Bond lengths, start to saddle to product (Å; atoms in order): C3-H15 1.10, 1.47, 2.76; S5-H15 3.17, 1.73, 1.34


C1OCC2(CO2)O1 → O=CC1COCO1

13
reactant, positions in Å
C 1.80 0.10 0.17
O 1.41 -0.84 -0.80
C 0.05 -0.52 -1.05
C -0.42 0.15 0.23
C -1.74 0.16 0.82
O -1.22 1.30 0.10
O 0.70 0.24 1.05
H 2.03 1.06 -0.30
H 2.65 -0.29 0.72
H -0.05 0.18 -1.88
H -0.49 -1.44 -1.27
H -2.56 -0.35 0.34
H -1.82 0.31 1.89

13
transition state, 2.01 eV above the reactant
C 1.84 -0.34 0.39
O 1.40 -0.88 -0.80
C 0.17 -0.20 -1.08
C -0.34 0.11 0.27
C -1.74 0.49 0.48
O -2.28 0.97 -0.61
O 0.62 0.04 1.13
H 2.40 0.59 0.27
H 2.38 -1.08 0.98
H 0.31 0.74 -1.63
H -0.51 -0.83 -1.64
H -2.07 -0.57 0.79
H -1.85 1.04 1.44

13
product, -0.64 eV relative to the reactant
C 1.56 -0.34 0.63
O 1.36 -0.90 -0.64
C 0.14 -0.32 -1.07
C -0.69 -0.28 0.22
C -1.52 0.98 0.28
O -2.65 1.05 -0.11
O 0.28 -0.29 1.25
H 1.96 0.67 0.54
H 2.22 -0.98 1.21
H 0.32 0.69 -1.46
H -0.29 -0.94 -1.85
H -1.34 -1.15 0.31
H -0.99 1.86 0.70

Changing bonds at start, saddle and product (Å; atoms numbered as listed): C4-O6 1.41, 2.31, 2.39; C5-H12 1.08, 1.15, 2.14; C4-H12 2.20, 1.93, 1.09